Easiest reactions found, calculated (gas phase, electronic energies; relative to separate molecules; products apart, ions in contact; machine-learned potential)

reactant: C/N=C(\Cl)ON.CCCSCF
product: CCC[S+](CF)/C(=N\C)ON.[Cl-]
barrier: 31 ± 1 kcal/mol
reaction energy: +27 ± 1 kcal/mol

reactant: C/N=C(\Cl)ON.CCCSCF
product: C/N=C(/[O-])Cl.CCC/[S+]=C\F.N
barrier: 64 ± 2 kcal/mol
reaction energy: +38 ± 2 kcal/mol

---

reactant: N#C/N=C1\[C@H]2C[C@@]12S
product: C=C/C([C]S)=N\C#N
barrier: 31 ± 1 kcal/mol
reaction energy: +15 ± 1 kcal/mol

reactant: N#C/N=C1\[C@H]2C[C@@]12S
product: C=C(S)C=C=NC#N
barrier: 45 ± 1 kcal/mol
reaction energy: -13 ± 1 kcal/mol

reactant: N#C/N=C1\[C@H]2C[C@@]12S
product: N#C/N=C1\C=CC1S
barrier: 56 ± 2 kcal/mol
reaction energy: -19 ± 1 kcal/mol

reactant: N#C/N=C1\[C@H]2C[C@@]12S
product: N=C=NC1=C2CC21S
barrier: 57 ± 1 kcal/mol
reaction energy: +30 ± 1 kcal/mol

reactant: N#C/N=C1\[C@H]2C[C@@]12S
product: SC1=C2N=C=NC2C1
barrier: 59 ± 2 kcal/mol
reaction energy: +56 ± 2 kcal/mol

reactant: N#C/N=C1\[C@H]2C[C@@]12S
product: N#C/N=C1\CCC1=S
barrier: 65 ± 1 kcal/mol
reaction energy: -24 ± 1 kcal/mol

---

reactant: CC([SiH3])C=O.CS[Si]1(C)CS1
product: CS[Si@H](C)CS[SiH2][C@H](C)C=O
barrier: 28 ± 1 kcal/mol
reaction energy: -25 ± 1 kcal/mol

reactant: CC([SiH3])C=O.CS[Si]1(C)CS1
product: CS[Si@]1(O[C@@H](C)[C@@H](C)[SiH3])CS1
barrier: 37 ± 1 kcal/mol
reaction energy: -34 ± 1 kcal/mol

---

reactant: CO/C(O)=C(/C)N(N)S
product: COC(O)(S)/C(C)=N/N
barrier: 26 ± 2 kcal/mol
reaction energy: -24 ± 1 kcal/mol

reactant: CO/C(O)=C(/C)N(N)S
product: CC(C)(C(=O)O)N(N)S
barrier: 68 ± 1 kcal/mol
reaction energy: -42 ± 1 kcal/mol

---

reactant: CB[C@H]1C[C@H]1O.FC1=COCS1
product: CB([C@H]1C[C@H]1O)[C@@]1(F)COCS1
barrier: 7 ± 1 kcal/mol
reaction energy: -42 ± 1 kcal/mol

reactant: CB[C@H]1C[C@H]1O.FC1=COCS1
product: CB[C@H]1C[C@H]1O[C@]1(F)COCS1
barrier: 51 ± 1 kcal/mol
reaction energy: -31 ± 1 kcal/mol

---

reactant: C1[SiH2][C@H]2S[C@@H]12
product: C1=CS[SiH2]C1
barrier: 45 ± 2 kcal/mol
reaction energy: -33 ± 1 kcal/mol

reactant: C1[SiH2][C@H]2S[C@@H]12
product: C=CSC=[SiH2]
barrier: 49 ± 1 kcal/mol
reaction energy: +29 ± 1 kcal/mol

---

reactant: C=C=C(OC)OC(O)C#CC
product: C=CC(=O)OC.CC#CC=O
barrier: 17 ± 1 kcal/mol
reaction energy: -35 ± 1 kcal/mol

reactant: C=C=C(OC)OC(O)C#CC
product: CC#CC(=O)O.CC#COC
barrier: 48 ± 1 kcal/mol
reaction energy: -5 ± 1 kcal/mol

reactant: C=C=C(OC)OC(O)C#CC
product: C.C#CC(=O)OC(O)C#CC
barrier: 60 ± 2 kcal/mol
reaction energy: -16 ± 1 kcal/mol

reactant: C=C=C(OC)OC(O)C#CC
product: C#CC.C=C=C(OC)OC=O
barrier: 71 ± 1 kcal/mol
reaction energy: +3 ± 1 kcal/mol

---

reactant: CNC1=CCN1.N#COC(=S)Br
product: CN[C@]1(S[C@@H](Br)OC#N)C=CN1
barrier: 20 ± 1 kcal/mol
reaction energy: -12 ± 1 kcal/mol

reactant: CNC1=CCN1.N#COC(=S)Br
product: CNC1=CCN1C(=N)OC(=S)Br
barrier: 33 ± 1 kcal/mol
reaction energy: -32 ± 1 kcal/mol

reactant: CNC1=CCN1.N#COC(=S)Br
product: CN(C(=N)OC(=S)Br)C1=CCN1
barrier: 38 ± 1 kcal/mol
reaction energy: -28 ± 1 kcal/mol

reactant: CNC1=CCN1.N#COC(=S)Br
product: CNC1(C(=N)OC(=S)Br)C=CN1
barrier: 39 ± 1 kcal/mol
reaction energy: -24 ± 1 kcal/mol